Calculated barriers (gas phase, no zero-point energy; relative to separate molecules; closed-shell steps only)

CC(N)CCC([CH3:1])=[NH:2] → CC(N)CCC(=[CH2:1])[NH2:2] ([1,3] hydrogen shift): broken C1–H3; formed N2–H3; Ea = 68.0 ± 0.6 kcal/mol

CC(=N)C[CH2:1][CH:2](C)[NH2:3] → CC(=N)C/[CH:1]=[CH:2]/C.[NH3:3] (loss of ammonia): broken C1–H4, C2–N3; formed N3–H4; Ea = 73.1 ± 0.6 kcal/mol

CC(=N)CC[CH:1]([CH3:2])[NH2:3] → CC(=N)CC[CH:1]=[NH:3].[CH4:2] (loss of methane): broken C1–C2, N3–H4; formed C2–H4; Ea = 86.5 ± 2.1 kcal/mol

CC(N)C[CH2:3][C:1](C)=[NH:2] → CC(N)C[CH3:3].C[C:1]#[N:2] (fragmentation): broken C1–C3, N2–H4; formed C3–H4; Ea = 100.3 ± 0.6 kcal/mol

CC(=N)C[CH2:1][CH:2](C)[NH2:3] → CC(=N)C[CH3:1].C[CH:2]=[NH:3] (fragmentation): broken C1–C2, N3–H4; formed C1–H4; Ea = 105.4 ± 0.6 kcal/mol

* * *

CC/C(F)=C\[SH:1].C[C:2]12C=[C:3]1N2 → CC/C(F)=C\[S:1][CH:3]1C=[C:2](C)N1 (two become one): broken S1–H4, C2–C3; formed S1–C3, H4–C3; Ea = 1.3 ± 0.8 kcal/mol

CC/[C:1](F)=[CH:2]\S.CC12C(=[CH:3]1)[NH:4]2 → CC[C@:1](F)([CH2:2]S)[C@H:3]1C2=[N:4][C@]21C (addition): broken N4–H5; formed C1–C3, C2–H5; Ea = 24.1 ± 0.8 kcal/mol